Calculated reactions (electronic energies, gas phase; machine-learned potential)

**CC(C)=C(S)/C(F)=C/O**
  CC1(C)C(S)=C(F)C1O   barrier 35.8 ± 0.6 kcal/mol
  CC1(C)C(=S)[C@@H](F)[C@H]1O   barrier 54.7 ± 2.2 kcal/mol
  CC(C)=C=C(F)C=O.S   barrier 70.2 ± 0.6 kcal/mol

**CSNC1=CN=NCC1**
  C=N/N=C\C(=C)NSC   barrier 40.9 ± 0.6 kcal/mol
  CSNC1C=NN=CC1   barrier 43.6 ± 0.6 kcal/mol
  C=S.N=C1CCN=NC1   barrier 44.9 ± 0.7 kcal/mol
  CSNC1=CCNN=C1   barrier 45.9 ± 0.6 kcal/mol
  CS/N=C1\C=NNCC1   barrier 60.0 ± 0.6 kcal/mol